Easiest reactions found, calculated (gas phase, no zero-point energy; reactants and products apart; closed-shell steps only)

O=C(F)C1=CON1.OC1C=CSC1

| product | barrier (kcal/mol) | reaction energy (kcal/mol) |
|---|---|---|
| O=C(F)[C@H]1NO[C@@H]1O[C@@H]1C=CSC1 | 43.2 ± 0.9 | -19.5 ± 0.9 |

CCC1(C)CCC(C)(C)SC1

| product | barrier (kcal/mol) | reaction energy (kcal/mol) |
|---|---|---|
| C=C(C)CCC(C)(CC)CS | 69.3 ± 0.8 | 22.9 ± 0.8 |
| CCC(C)(CS)CC=C(C)C | 74.6 ± 2.1 | 20.0 ± 0.8 |
| CCC(C)(C=S)CCC(C)C | 80.5 ± 2.2 | 21.2 ± 0.8 |
| C.CCC1(C)CC=C(C)SC1 | 120.1 ± 0.8 | 17.4 ± 0.8 |
| CC/C(C)=C/SC(C)(C)CC | 135.8 ± 2.1 | 18.8 ± 0.8 |

CC(C)C/C(O)=C/c1ccccc1

| product | barrier (kcal/mol) | reaction energy (kcal/mol) |
|---|---|---|
| CC(C)CC(=O)/C=C1/C=CC=CC1 | 38.1 ± 0.6 | 20.1 ± 0.6 |

CC1=C(Br)CCCC1N

| product | barrier (kcal/mol) | reaction energy (kcal/mol) |
|---|---|---|
| C[C@H]1[C@H]2CCC[C@]1(Br)N2 | 76.7 ± 2.1 | 12.0 ± 0.6 |
| C[C@]12N[C@H]1CCC[C@@H]2Br | 77.3 ± 0.6 | 11.7 ± 0.6 |
| C=CCC(Br)/C(C)=C/N | 87.9 ± 0.7 | 17.4 ± 0.6 |
| C=C[C@H](N)[C@@H](C)C(=C)Br | 92.3 ± 0.6 | 26.5 ± 0.6 |
| C/C=C(\Br)CCCC=N | 103.0 ± 0.6 | 17.7 ± 0.6 |
| CCC/C(Br)=C(/C)C=N | 106.4 ± 0.7 | 14.2 ± 0.6 |

CC1B(N)C1=O.COC(F)CP

| product | barrier (kcal/mol) | reaction energy (kcal/mol) |
|---|---|---|
| CO[C@H](F)CP[C@]1(O)B(N)[C@H]1C | 47.7 ± 2.2 | -28.8 ± 0.8 |

CS(=O)(=O)C/C(O)=C/B(O)O

| product | barrier (kcal/mol) | reaction energy (kcal/mol) |
|---|---|---|
| C=S(C)(=O)O.O=C=CB(O)O | 62.0 ± 0.8 | 62.2 ± 0.8 |
| CS(=O)(=O)CC(=O)CB(O)O | 63.5 ± 0.8 | -0.7 ± 0.8 |
| CS(=O)(O)=C/C(O)=C/B(O)O | 67.1 ± 0.8 | 44.5 ± 0.8 |
| CS(=O)(=O)/C=C(/O)CB(O)O | 87.1 ± 0.8 | 7.1 ± 0.8 |
| CS(C)(=O)=O.O=C=CB(O)O | 98.2 ± 0.8 | 15.8 ± 0.8 |